Easiest reactions found, calculated (electronic energies, gas phase; reactants and products apart; closed-shell steps only; from a machine-learned potential)

# C=CC(C)(N)CSC
1. C=C/C(C)=C/SC.N; reaction energy +9.1 ± 0.6 kcal/mol; barrier 64.3 ± 0.6 kcal/mol  (loss of ammonia)
2. C=[C-]C(C)([NH3+])CSC; reaction energy +69.0 ± 0.6 kcal/mol; barrier 70.3 ± 0.6 kcal/mol  ([1,3] hydrogen shift)
3. C=CC(=C)CSC.N; reaction energy +12.8 ± 0.6 kcal/mol; barrier 74.1 ± 0.6 kcal/mol  (loss of ammonia)
4. C=C.CSCC(C)=N; reaction energy +16.6 ± 0.6 kcal/mol; barrier 78.4 ± 2.1 kcal/mol  (loss of ethylene)
5. C[C@H]1CSC[C@]1(C)N; reaction energy -22.0 ± 0.6 kcal/mol; barrier 88.4 ± 0.6 kcal/mol
6. C=CC(C)=N.CSC; reaction energy +14.1 ± 0.6 kcal/mol; barrier 98.6 ± 0.6 kcal/mol


# C=C=C(Cl)C#CCC(=C)CC
1. C=C=C=C=C=CC(=C)CC.Cl; reaction energy +18.8 ± 0.8 kcal/mol; barrier 61.9 ± 0.8 kcal/mol  (loss of hydrogen chloride)


# Cl[C@H]1C[C@H]2SC[C@@H]1S2
1. S[C@H]1CSC=C[C@@H]1Cl; reaction energy +8.9 ± 0.6 kcal/mol; barrier 54.3 ± 2.1 kcal/mol
2. ClC1C[CH-][S+]2SCC12; reaction energy +39.0 ± 0.6 kcal/mol; barrier 57.6 ± 2.1 kcal/mol  ([1,2] shift of a group)
3. SC[C@@H]1SC=C[C@@H]1Cl; reaction energy +11.4 ± 0.6 kcal/mol; barrier 59.2 ± 2.1 kcal/mol
4. C1=C[C@@H]2CS[C@H]1S2.Cl; reaction energy +24.7 ± 0.6 kcal/mol; barrier 64.7 ± 0.6 kcal/mol  (loss of hydrogen chloride)
5. Cl[C@@H]1C[C@H]2S[C@H]2CS1; reaction energy +13.6 ± 0.6 kcal/mol; barrier 68.2 ± 0.6 kcal/mol
6. S[C@H]1C[C@H](Cl)C=CS1; reaction energy +9.9 ± 0.6 kcal/mol; barrier 73.5 ± 0.6 kcal/mol
7. C=CC(Cl)CC(=S)S; reaction energy +24.1 ± 0.6 kcal/mol; barrier 96.0 ± 2.1 kcal/mol


# C=N[C@H]1[C@H](C)CS[C@H]1C
1. C=CCSC(C)/C=N/C; reaction energy +18.6 ± 0.6 kcal/mol; barrier 55.9 ± 0.6 kcal/mol
2. C=C[C@@H](N=C)[C@H](C)CS; reaction energy +21.6 ± 0.6 kcal/mol; barrier 72.4 ± 0.6 kcal/mol


# C#CCC(=S)Br.CN(O)C(=N)F
1. C=C(CC(=S)Br)ON(C)C(=N)F; reaction energy -32.2 ± 0.8 kcal/mol; barrier 47.3 ± 0.9 kcal/mol  (addition)


# C=NC(=O)N=O.N=CC=C=O
1. N=CC1CN=C(N=O)OC1=O; reaction energy -41.7 ± 2.1 kcal/mol; barrier 12.3 ± 2.1 kcal/mol  ([4+2] cycloaddition)


# S=C1CC[C@H]2C[C@@H]2C1
1. S=C1C=CCCCC1; reaction energy -35.2 ± 0.6 kcal/mol; barrier 46.4 ± 2.1 kcal/mol


# C=C(C=N)CO.NOCC(=O)O
1. N=C/C(=C\O)CC(O)(O)CON; reaction energy -10.6 ± 0.8 kcal/mol; barrier 48.2 ± 0.8 kcal/mol  (addition)
2. CC(C=N)(CO)OC(=O)CON; reaction energy -8.3 ± 0.8 kcal/mol; barrier 54.0 ± 0.8 kcal/mol  (addition)
3. CC(C=N)(CO)NOCC(=O)O; reaction energy -16.0 ± 0.8 kcal/mol; barrier 63.0 ± 0.9 kcal/mol  (addition)


# S=C(Cl)C1CC1
1. ClC1=CCCS1; reaction energy -16.0 ± 0.4 kcal/mol; barrier 47.2 ± 2.0 kcal/mol  ([1,3] shift of a group)
2. Cl.S=C=C1CC1; reaction energy +32.7 ± 0.5 kcal/mol; barrier 48.8 ± 0.5 kcal/mol  (loss of hydrogen chloride)
3. C=C/C=C(\S)Cl; reaction energy -0.6 ± 0.4 kcal/mol; barrier 50.1 ± 2.0 kcal/mol
4. C=CCC(=S)Cl; reaction energy -2.1 ± 0.4 kcal/mol; barrier 57.3 ± 2.1 kcal/mol
5. CCC1=C(Cl)S1; reaction energy +29.3 ± 0.5 kcal/mol; barrier 63.0 ± 0.4 kcal/mol
6. Cl[C@]12CC[C@H]1S2; reaction energy +6.0 ± 0.4 kcal/mol; barrier 64.6 ± 2.1 kcal/mol
7. SC(Cl)=C1CC1; reaction energy +18.9 ± 0.4 kcal/mol; barrier 67.5 ± 0.4 kcal/mol  ([1,3] hydrogen shift)
8. S[C@]1(Cl)[C@H]2C[C@H]21; reaction energy +26.8 ± 0.4 kcal/mol; barrier 74.8 ± 0.4 kcal/mol


# CP[C@H](C)/C(=C(/O)F)[C@H](C)O
1. CP[C@H](C)C(=C=O)[C@H](C)O.F; reaction energy +9.4 ± 0.8 kcal/mol; barrier 53.7 ± 0.8 kcal/mol  (loss of hydrogen fluoride)


# C[C@H](S)[C@@H]1CS1
1. C[C@@H]1S[C@H]1CS; reaction energy -1.2 ± 0.4 kcal/mol; barrier 50.4 ± 0.4 kcal/mol
2. CC(S)/C=C/S; reaction energy +3.6 ± 0.4 kcal/mol; barrier 56.2 ± 2.0 kcal/mol
3. C/C(S)=C\CS; reaction energy +2.9 ± 0.4 kcal/mol; barrier 61.9 ± 0.4 kcal/mol
4. C=C(S)C(C)S; reaction energy +3.3 ± 0.4 kcal/mol; barrier 63.2 ± 2.0 kcal/mol
5. C/C=C/CSS; reaction energy -1.3 ± 0.4 kcal/mol; barrier 65.3 ± 2.1 kcal/mol
6. CC1(S)CCS1; reaction energy +0.2 ± 0.4 kcal/mol; barrier 68.7 ± 0.4 kcal/mol


# C[C@H]1COCC(=C=S)O[C@@H]1C
1. C=C(C=S)O[C@H](C)[C@@H](C)C=O; reaction energy -13.2 ± 0.8 kcal/mol; barrier 51.8 ± 0.8 kcal/mol
2. C/C=C(\C)COCC(O)=C=S; reaction energy +8.3 ± 0.8 kcal/mol; barrier 61.5 ± 0.8 kcal/mol
3. C=CC(C)COCC(O)=C=S; reaction energy +9.9 ± 0.8 kcal/mol; barrier 63.5 ± 0.8 kcal/mol